Easiest reactions found, calculated (gas phase, electronic energies; reactants and products apart)

Reactions of COC#CC(C)N=N
* CC=C=COC.N#N, barrier 8.8 ± 0.6 kcal/mol   ΔE = -62.5 ± 0.6 kcal/mol  (loss of nitrogen)
* C/C=C\[C]OC.N#N, barrier 28.3 ± 0.6 kcal/mol   ΔE = -38.3 ± 0.6 kcal/mol  (loss of nitrogen)
* COC#C/C(C)=N/N, barrier 65.5 ± 0.6 kcal/mol   ΔE = -9.5 ± 0.6 kcal/mol  ([1,3] hydrogen shift)

Reactions of C#CCC#N.CC(C)C(N)S
* C=C(CC#N)SC(N)C(C)C, barrier 52.6 ± 0.9 kcal/mol   ΔE = -40.0 ± 0.8 kcal/mol  (addition)
* C=C(CC#N)C(C)(C)C(N)S, barrier 73.4 ± 2.1 kcal/mol   ΔE = -39.4 ± 0.8 kcal/mol  (addition)

Reactions of Cc1cn(C)c(O)c1C(=O)F
* CC1=CN(C)C(=O)/C1=C(\O)F, barrier 10.4 ± 0.8 kcal/mol   ΔE = 9.3 ± 0.8 kcal/mol  ([1,5] hydrogen shift)
* CC1=CN(C)C(=O)C1=C=O.F, barrier 19.8 ± 0.8 kcal/mol   ΔE = 28.6 ± 0.8 kcal/mol  (loss of hydrogen fluoride)
* CC1=CN(C)C(=O)C1C(=O)F, barrier 72.6 ± 0.8 kcal/mol   ΔE = 7.9 ± 0.8 kcal/mol  ([1,3] hydrogen shift)